Calculated start, saddle point and product (gas phase, no zero-point energy; machine-learned potential, ±3 kJ/mol)

CC(C)(C)C1CNC1=O → C=[NH+]/C([O-])=C/C(C)(C)C (ring opening)

Start (Å)
O 1.647 2.334 0.229
C 1.281 1.336 0.794
N 1.049 1.050 2.111
C 0.594 -0.321 1.885
C 0.861 -0.087 0.374
C -0.300 -0.190 -0.615
C -1.451 0.729 -0.212
C -0.786 -1.637 -0.662
C 0.215 0.228 -1.992
H 1.112 1.623 2.935
H -0.451 -0.486 2.143
H 1.219 -1.079 2.354
H 1.713 -0.663 0.009
H -2.263 0.640 -0.934
H -1.132 1.771 -0.193
H -1.855 0.473 0.768
H 0.016 -2.308 -0.976
H -1.609 -1.739 -1.371
H -1.143 -1.968 0.314
H 0.608 1.243 -1.964
H 1.011 -0.439 -2.326
H -0.592 0.185 -2.725

Saddle point (Å), 222 kJ/mol above the start
O 0.871 2.292 0.497
C 0.950 1.155 0.941
N 1.519 0.833 2.188
C 0.918 -0.186 2.827
C 0.512 -0.091 0.365
C -0.419 -0.169 -0.806
C -1.665 0.685 -0.565
C -0.825 -1.625 -1.021
C 0.317 0.344 -2.055
H 2.309 1.341 2.556
H -0.154 -0.251 2.824
H 1.497 -0.803 3.501
H 1.165 -0.937 0.551
H -2.326 0.633 -1.431
H -1.393 1.725 -0.396
H -2.217 0.323 0.304
H 0.048 -2.252 -1.210
H -1.494 -1.707 -1.878
H -1.345 -2.019 -0.146
H 0.627 1.378 -1.913
H 1.199 -0.262 -2.262
H -0.348 0.288 -2.920

Product (Å), +192 kJ/mol from the start
O 0.877 2.132 0.674
C 0.853 0.919 0.922
N 1.655 0.626 2.195
C 1.321 -0.094 3.194
C 0.332 -0.211 0.370
C -0.507 -0.165 -0.887
C -1.743 0.712 -0.667
C -0.950 -1.580 -1.245
C 0.315 0.417 -2.042
H 2.454 1.249 2.273
H 0.409 -0.669 3.118
H 1.942 -0.127 4.077
H 0.575 -1.170 0.808
H -2.343 0.759 -1.578
H -1.446 1.723 -0.392
H -2.365 0.305 0.132
H -0.087 -2.226 -1.419
H -1.554 -1.570 -2.154
H -1.550 -2.017 -0.444
H 0.663 1.418 -1.790
H 1.184 -0.210 -2.247
H -0.291 0.474 -2.949

Changing bonds at start, saddle and product (Å; atoms numbered as listed): C4-C5 1.55, 2.50, 2.99


O=C(O)C[C@H]1NC(=O)[C@H]1c1ccco1 → O=C(O)C[C@H]1N=C(O)[C@H]1c1ccco1 ([1,3] hydrogen shift)

Start (Å)
O 2.979 -0.984 0.593
C 2.125 -0.158 0.747
N 1.548 0.394 1.858
C 0.590 1.229 1.139
C 1.252 0.718 -0.186
C -0.899 1.004 1.376
C -1.451 -0.398 1.340
O -2.411 -0.741 0.704
O -0.794 -1.227 2.176
C 0.427 0.015 -1.187
C -0.104 0.396 -2.378
C -0.853 -0.723 -2.861
C -0.715 -1.694 -1.929
O 0.065 -1.268 -0.903
H 1.579 0.094 2.817
H 0.778 2.293 1.298
H 1.832 1.498 -0.675
H -1.460 1.585 0.645
H -1.143 1.399 2.366
H -1.222 -2.089 2.091
H 0.025 1.355 -2.849
H -1.416 -0.792 -3.776
H -1.087 -2.698 -1.850

Saddle point (Å), 267 kJ/mol above the start
O 2.877 -0.960 1.086
C 2.011 -0.066 0.848
N 1.503 0.461 1.916
C 0.531 1.303 1.137
C 1.205 0.730 -0.173
C -0.950 1.083 1.393
C -1.504 -0.316 1.298
O -2.449 -0.629 0.622
O -0.870 -1.180 2.111
C 0.406 -0.000 -1.178
C -0.119 0.367 -2.374
C -0.844 -0.767 -2.859
C -0.698 -1.732 -1.921
O 0.065 -1.287 -0.889
H 2.362 -0.477 2.322
H 0.740 2.364 1.270
H 1.808 1.488 -0.669
H -1.523 1.693 0.698
H -1.159 1.435 2.405
H -1.299 -2.035 1.982
H -0.000 1.324 -2.851
H -1.395 -0.850 -3.778
H -1.054 -2.742 -1.838

Product (Å), +65 kJ/mol from the start
O 2.904 -0.851 0.890
C 1.916 0.033 0.985
N 1.366 0.531 2.028
C 0.485 1.363 1.150
C 1.188 0.745 -0.113
C -1.014 1.219 1.348
C -1.631 -0.150 1.223
O -2.514 -0.437 0.457
O -1.134 -1.023 2.117
C 0.423 -0.047 -1.098
C -0.090 0.252 -2.318
C -0.779 -0.919 -2.764
C -0.627 -1.838 -1.781
O 0.108 -1.329 -0.758
H 3.147 -1.106 1.788
H 0.729 2.421 1.266
H 1.804 1.476 -0.638
H -1.529 1.859 0.635
H -1.238 1.575 2.356
H -1.604 -1.853 1.966
H 0.011 1.190 -2.836
H -1.315 -1.055 -3.686
H -0.961 -2.851 -1.661

Bond lengths, start to saddle to product (Å; atoms in order): N3-H15 1.01, 1.33, 2.43; O1-H15 2.84, 1.42, 0.97


OCC(=C=S)C(Br)CO → OCC1=C(S)OCC1Br

Start (Å)
O -0.189 -1.003 -2.493
C 0.499 0.124 -1.972
C 0.118 0.397 -0.534
C -0.477 1.537 -0.248
S -1.179 2.905 -0.028
C 0.435 -0.671 0.457
Br 2.373 -0.655 0.847
C -0.338 -0.632 1.752
O -0.117 0.608 2.387
H -1.123 -0.786 -2.530
H 1.557 -0.132 -2.015
H 0.329 1.013 -2.581
H 0.287 -1.637 -0.019
H -0.016 -1.466 2.377
H -1.397 -0.764 1.503
H -0.559 0.600 3.238

Saddle point (Å), 113 kJ/mol above the start
O -0.284 -0.802 -2.518
C 0.429 0.246 -1.871
C 0.248 0.211 -0.395
C -0.306 1.164 0.367
S -1.244 2.577 0.458
C 0.597 -0.964 0.448
Br 2.537 -1.069 0.822
C -0.195 -0.735 1.729
O -0.281 0.723 1.763
H -1.221 -0.615 -2.428
H 1.476 0.086 -2.125
H 0.133 1.226 -2.250
H 0.369 -1.916 -0.021
H 0.290 -1.066 2.639
H -1.203 -1.133 1.632
H -1.144 1.503 1.889

Product (Å), -72 kJ/mol from the start
O -0.324 -0.682 -2.552
C 0.345 0.310 -1.781
C 0.166 0.102 -0.322
C -0.350 0.947 0.587
S -0.873 2.591 0.353
C 0.640 -1.095 0.420
Br 2.618 -1.058 0.592
C -0.049 -0.924 1.763
O -0.373 0.479 1.862
H -1.262 -0.610 -2.364
H 1.399 0.217 -2.044
H 0.015 1.314 -2.059
H 0.443 -2.047 -0.058
H 0.551 -1.194 2.624
H -0.987 -1.482 1.759
H -1.754 2.567 1.359

Bond lengths, start to saddle to product (Å; atoms in order): O9-H16 0.96, 1.17, 2.55; C4-O9 2.82, 1.46, 1.36; S5-H16 4.05, 1.79, 1.34